Isomers, calculated energies in kcal/mol (gas phase, no zero-point energy; best shapes found; ±0.7 kcal/mol)

| isomer | energy |
|---|---|
| COCc1ccc(CO)s1 | 0.0 |
| COCC1C=C/C(=C/O)S1 | 10.6 |
| COCC1=CCC2(CO2)S1 | 29.9 |

| isomer | energy |
|---|---|
| COC(=O)c1ccc(Br)s1 | 0.0 |
| O=C1OC[C@]12C=C[C@H](Br)S2 | 20.1 |
| COC(=O)C=C=CC(=S)Br | 43.6 |
| COC(=O)C(=S)C=C=CBr | 52.7 |
| COC1=C2SC(Br)=CC2O1 | 69.4 |